Isomers by computed energy, kcal/mol (gas phase, electronic energies; best shapes found; ±0.5 kcal/mol)

| isomer | energy |
|---|---|
| C[C@H]1C[C@H](S)CO1 | 0.0 |
| COC(C)CC=S | 18.4 |
| COC(C)/C=C/S | 18.5 |